Isomers by computed energy, kJ/mol (gas phase, electronic energies; best shapes found; from a machine-learned potential)

COCc1cc[nH]c1  0
COCC1=CCN=C1  58 ± 2
COCC1C=CN=C1  70 ± 2
CO/C=C/C1C=NC1  169 ± 2
COC/C=C1\C=NC1  187 ± 2
COC/C=C1\C=CN1  212 ± 2
COC[C@@H]1[C@H]2C=N[C@H]21  260 ± 2
COCC1[C]N=CC1  349 ± 9

CC/C(C)=C\OCC=N  0
CC/C(C)=C\O/C=C/N  11 ± 3
CCC1(C)[CH-][OH+]CC=N1  292 ± 3

C/C=C/C(=O)C(=O)F  0
C/C=C\C(=O)C(=O)F  9 ± 2
CC1C=C(C(=O)F)O1  93 ± 2
CC1=C/C(=C(/O)F)O1  191 ± 2

C[C@@H]1OC[C@@H](N)[C@@H](C)S1  0
C=C(N)[C@@H](C)S[C@H](C)O  14 ± 3
C=CS[C@H](C)[C@H](N)CO  64 ± 3
CCSC(C)OCC=N  76 ± 3